Loss of propene, calculated (gas phase, no zero-point energy; products apart; closed-shell steps only; ±0.7 kcal/mol)

(reaction energy; kcal/mol)
- CCCN(CNC)OO → C=CC.CNCNOO: +26.4
- CC#CC(Br)(CO)C(C)C → C=CC.CC#CC(Br)CO: +27.1
- C=CCC(O)(CCl)C(P)=S → C=CC.O=C(CCl)C(P)=S: +17.9
- CCCCOC(C)NN → C=CC.COC(C)NN: +23.5
- C=CCC(O)(CCl)C(P)=S → C=CC.O/C(=C\Cl)C(P)=S: +20.8
- CC#CC(Br)(CO)C(C)C → C=CC.CC=C=C(Br)CO: +30.0